Calculated relative energies of isomers, kcal/mol (electronic energies, gas phase; best shapes found; ±0.5 kcal/mol)

isomer,energy
CCC/C(F)=C(/Br)C(Br)CC,0.0
CCCC(F)(Br)/C=C(\Br)CC,0.5
CC/C=C(\Br)C(F)(Br)CCC,0.6

isomer,energy
C=C(C#N)/C(C)=N\C,0.0
CN1[C@]2(C#N)C[C@]12C,39.2
C=NC1(C)CC1=C=N,41.9
C=C1C[C-](C#N)[NH+]1C,56.3

isomer,energy
CCC1CCC=N1,0.0
CC/C=C/CC=N,16.4
CCCC1CC=N1,24.9

isomer,energy
CN(C)CC=C=N,0.0
CN(C)C=C=CN,5.7
CN(C)CC#CN,12.5
C[NH+](C)CC#C[NH-],46.4